Calculated reaction energies (gas phase, no zero-point energy; reactants and products apart; closed-shell steps only; machine-learned potential)

C/C=N\[C:1]1([OH:2])CC[S:3]1>>C/C=N\[C:1](CC[SH:3])=[O:2]
broken C1-S3, O2-H4; formed S3-H4
ΔE = -0.69 ± 0.02 eV

C/[CH:1]=N\[C:2]1(O)C[CH2:3][S:4]1>>C[CH2:1]/N=[C:2](/O)C[CH:3]=[S:4]
broken C2-S4, C3-H5; formed C1-H5
ΔE = -0.30 ± 0.02 eV

C/C(=[N:1]\C)[N:2](C)[C:3](=O)[NH2:4]>>C/C([NH:1]C)=[N:2]\C.O=[C:3]=[NH:4]
broken N2-C3, N4-H5; formed N1-H5
ΔE = +0.88 ± 0.03 eV

C/C(=[N:1]\C)[N:2](C)[C:3](=O)[NH2:4]>>C/C([NH:1]C)=[N:2]/C.O=[C:3]=[NH:4]
broken N2-C3, N4-H5; formed N1-H5
ΔE = +0.93 ± 0.03 eV

C/N=C(\C)N(C)C([NH2:1])=[O:2]>>C/N=C(\C)N(C)C(=[NH:1])[OH:2]
broken N1-H3; formed O2-H3
ΔE = +0.83 ± 0.03 eV

O=C(O)/C(=C/[OH:3])O[C:2]#[CH:1]>>O=C(O)C1=C[O:3][C:2](=[CH2:1])O1
broken O3-H4; formed C1-H4, C2-O3
ΔE = -1.68 ± 0.02 eV

O=C(/C(=C/O)O[C:2]#[CH:1])[OH:3]>>O=c1/c(=C/O)o[c:2](=[CH2:1])[o:3]1
broken O3-H4; formed C1-H4, C2-O3
ΔE = -1.72 ± 0.02 eV

C=C(F)C1=NC(O)=C[CH2:1][O:2]1>>C=C(F)C(/N=C(/O)C=[CH2:1])=[O:2]
broken C1-O2
ΔE = -0.25 ± 0.03 eV

C=C(F)C1=[N:1]C([OH:2])=CCO1>>C=C(F)C1=[NH+:1]C([O-:2])=CCO1
broken O2-H3; formed N1-H3
ΔE = +0.68 ± 0.03 eV

C=C(F)C1=NC([OH:1])=[CH:2]CO1>>C=C(F)C1=NC(=[O:1])[CH2:2]CO1
broken O1-H3; formed C2-H3
ΔE = -0.53 ± 0.03 eV

C=C(F)[C:1]1=NC(O)=[CH:2]CO1>>C=C(F)[C@@:1]12N=C(O)[C@@H:2]1CO2
formed C1-C2
ΔE = +1.25 ± 0.03 eV

OC1=[CH:2]COC(C(F)=[CH2:1])=N1>>OC1=NC2=C(F)[CH2:1][CH:2]1CO2
formed C1-C2
ΔE = +1.98 ± 0.03 eV

C(=[CH2:1])[NH:2][CH:3]1CO[CH2:4]1>>C([CH3:1])=[NH:2].C1O[CH:4]=[CH:3]1
broken N2-C3, C4-H5; formed C1-H5
ΔE = +0.88 ± 0.02 eV

C(=[CH2:1])[NH:2]C1COC1>>C(/[CH3:1])=[N:2]\C1COC1
broken N2-H3; formed C1-H3
ΔE = -0.21 ± 0.02 eV

C=CN[CH:1]1[CH2:2][O:3][CH2:4]1>>C=CN[CH:1]=[CH2:4].[CH2:2]=[O:3]
broken C1-C2, O3-C4
ΔE = +0.26 ± 0.02 eV

C1C(N[CH:2]=[CH2:1])[CH2:4][O:3]1>>C1[C@H]2N[C@@H:2]([CH2:1][O:3]1)[CH2:4]2
broken O3-C4; formed C1-O3, C2-C4
ΔE = -0.48 ± 0.02 eV

C(=[CH2:1])[NH:2][CH:3]1COC1>>C([CH2:1][CH:3]1COC1)=[NH:2]
broken N2-C3; formed C1-C3
ΔE = -0.31 ± 0.02 eV

C=CN[CH:1]1C[O:2]C1>>C=CN[C-:1]1C[OH+:2]C1
broken C1-H3; formed O2-H3
ΔE = +3.73 ± 0.02 eV

CCC(C)(C)[C:1](C)([CH3:2])[CH2:3][SiH3]>>CCC(C)(C)[C:1](C)=[CH2:2].[SiH3][CH3:3]
broken C1-C3, C2-H4; formed C3-H4
ΔE = +0.64 ± 0.03 eV

CC[C:1](C)([CH3:2])[C:3](C)(C)C[SiH3]>>CC[C:1](C)=[CH2:2].C[CH:3](C)C[SiH3]
broken C1-C3, C2-H4; formed C3-H4
ΔE = +0.75 ± 0.03 eV

CCCC[C:1](=O)[O:2][NH2:3]>>CCCC[C:1](=O)[NH2+:3][O-:2]
broken C1-O2; formed C1-N3
ΔE = +1.48 ± 0.02 eV

CCC[CH2:1][C:2](=O)[O:3]N>>CCC[CH:1]=[C:2]=O.N[OH:3]
broken C1-H4, C2-O3; formed O3-H4
ΔE = +1.75 ± 0.02 eV

CCC[CH2:1]C(ON)=[O:2]>>CCC/[CH:1]=C(/ON)[OH:2]
broken C1-H3; formed O2-H3
ΔE = +1.13 ± 0.02 eV

C[CH2:1]CC[C:2](ON)=[O:3]>>C[C@@H:1]1CC[C@H:2](ON)[O:3]1
broken C1-H4; formed C1-O3, C2-H4
ΔE = +0.61 ± 0.02 eV

N[C@H:1]1C(=O)[C@H:2]1N=O>>N/[CH:1]=C(\[O-])[CH:2]=[N+]=O
broken C1-C2
ΔE = -0.98 ± 0.09 eV

O=C1[C@H:2]([NH2:1])[C@@H:3]1[N:4]=O>>O=C([CH:2]=[NH:1])/[CH:3]=[NH+:4]/[O-]
broken N1-H5, C2-C3; formed N4-H5
ΔE = -1.74 ± 0.02 eV

N[C@H]1[C:1](=O)[C@H:2]1N=[O:3]>>NC1[C:1](=O)[O:3]N=[CH:2]1
broken C1-C2; formed C1-O3
ΔE = -2.85 ± 0.02 eV

N[C@H]1[C:1](=O)[C@H:2]1[N:3]=O>>NC1[C:1](=O)[N+:3]([O-])=[CH:2]1
broken C1-C2; formed C1-N3
ΔE = -1.36 ± 0.02 eV

CS[C:1](C)([CH2:2][NH2:3])[NH:4]N>>CS/[C:1](C)=[N:4]\N.[CH2-:2][NH3+:3]
broken C1-C2, N4-H5; formed N3-H5
ΔE = +3.25 ± 0.02 eV

C1NOC([OH:1])=[CH:2]1.O=C(CP)[C:4]#[N:3]>>O=C(CP)[C:4]([CH:2]1CNOC1=[O:1])=[NH:3]
broken O1-H5; formed C2-C4, H5-N3
ΔE = -1.72 ± 0.04 eV

C1NOC([OH:1])=[CH:2]1.O=C(C#[N:3])[CH2:4]P>>C1NOC(=[O:1])[CH2:2]1.[O-]/C(C#[NH+:3])=[CH:4]/P
broken O1-H5, C4-H6; formed C2-H6, H5-N3
ΔE = +1.19 ± 0.04 eV

N#C[C:2](CP)=[O:3].OC1=CC[NH:1]O1>>N#C[C:2](CP)([N:1]1CC=C(O)O1)[OH:3]
broken N1-H4; formed N1-C2, H4-O3
ΔE = -0.52 ± 0.04 eV

O[C:1]1=[CH:2]CNO1.PCC(C#[N:3])=[O:4]>>O[C@:1]12ONC[C@H:2]1[O:4]C(CP)=C=[N:3]2
formed C1-N3, C2-O4
ΔE = +1.10 ± 0.04 eV

C=C(S)[BH2:3].C=NC(Br)[CH:2]=[CH2:1]>>C=NC(Br)[CH2:2][CH2:1][BH:3]C(=C)S
broken B3-H4; formed C1-B3, C2-H4
ΔE = -1.57 ± 0.03 eV

S=C[N:2](C[NH2:1])[PH2:3]>>[S-]/C=[N:2]\C[NH2+:1][PH2:3]
broken N2-P3; formed N1-P3
ΔE = +1.10 ± 0.02 eV

N[CH2:1][N:2](P)C=[S:3]>>N[CH2:1][S:3]/C=[N:2]/P
broken C1-N2; formed C1-S3
ΔE = +0.34 ± 0.02 eV

P[N:3](C=S)[CH2:2][NH2:1]>>P[NH:3]C=S.[NH:1]=[CH2:2]
broken N1-H4, C2-N3; formed N3-H4
ΔE = +0.94 ± 0.02 eV

PN(C[NH2:1])[CH:2]=[S:3]>>PN1C[NH:1][CH:2]1[SH:3]
broken N1-H4; formed N1-C2, S3-H4
ΔE = +1.18 ± 0.02 eV

P[N:3]([CH2:2][NH2:1])[CH:4]=S>>P[N:3]=[CH2:2].S=[CH:4][NH2:1]
broken N1-C2, N3-C4; formed N1-C4
ΔE = +1.05 ± 0.02 eV